Lowest calculated barriers found (gas phase, no zero-point energy; reactants and products apart; closed-shell steps only)

**C=CO[C@H](C=C)[C@@H](O)CCC**
→ CCCC(O)/C=C\CCC=O: reaction energy -15.7 ± 0.4 kcal/mol, activation energy 34.4 ± 0.4 kcal/mol  ([3,3] sigmatropic shift)
→ C/C=C/C(O)CCC.C=C=O: reaction energy 2.1 ± 0.4 kcal/mol, activation energy 49.6 ± 0.4 kcal/mol  (loss of ketene)
→ C=C[C@H]1O[C@H](C)O[C@H]1CCC: reaction energy -17.3 ± 0.4 kcal/mol, activation energy 51.1 ± 0.4 kcal/mol
→ CCC[C@H](O)[C@@H]1O[C@@H]2C[C@H]1C2: reaction energy -6.0 ± 0.5 kcal/mol, activation energy 53.6 ± 2.0 kcal/mol
→ C=CO/C=C/C.CC/C=C/O: reaction energy 20.0 ± 0.4 kcal/mol, activation energy 65.3 ± 0.5 kcal/mol
→ C=CO[C@@H]1[C@@H](C)O[C@H]1CCC: reaction energy 1.9 ± 0.5 kcal/mol, activation energy 68.1 ± 0.5 kcal/mol
→ C=CO[C@@H]1[C@@H](C)[C@H](C)C[C@@H]1O: reaction energy -20.6 ± 0.4 kcal/mol, activation energy 91.9 ± 0.5 kcal/mol
**O=C=C=C1CCC1**
→ C=C.C=C=C=C=O: reaction energy 27.4 ± 0.3 kcal/mol, activation energy 51.1 ± 0.3 kcal/mol  (retro-[2+2] cycloaddition)
→ O=C1C#CCCC1: reaction energy 5.4 ± 0.3 kcal/mol, activation energy 68.1 ± 0.3 kcal/mol  ([1,3] shift of a group)
→ OC#CC1=CCC1: reaction energy 19.2 ± 0.3 kcal/mol, activation energy 78.2 ± 0.3 kcal/mol  ([1,5] hydrogen shift)
**C/C=C(\O)[SiH3].CC#CC**
→ C/C=C(\C)C(C)C(=O)[SiH3]: reaction energy -38.5 ± 0.6 kcal/mol, activation energy 29.6 ± 0.6 kcal/mol  (addition)
→ C=C=C(C)C(O)([SiH3])CC: reaction energy -15.3 ± 0.6 kcal/mol, activation energy 40.4 ± 0.6 kcal/mol  (addition)
→ CC#CC.CCC(=O)[SiH3]: reaction energy -4.3 ± 0.6 kcal/mol, activation energy 56.4 ± 0.6 kcal/mol  (hydrogen shift, carried by another molecule)
**C1NC2CP12.OC1=C2OC12**
→ OC1=C2CC3NCP3[O+]2[CH-]1: reaction energy -40.6 ± 0.7 kcal/mol, activation energy 19.9 ± 0.7 kcal/mol
**FC1=CC#S#C1.N=C1CCNO1**
→ FC1=C[C@H]2S[C@@]12/N=C1/CCNO1: reaction energy -55.7 ± 0.9 kcal/mol, activation energy 44.9 ± 0.8 kcal/mol
**C=NC(Cl)=C=C(C)C1(C)CC1**
→ C/C(=C1/CN=C1Cl)C1(C)CC1: reaction energy -11.9 ± 0.8 kcal/mol, activation energy 31.1 ± 0.8 kcal/mol  (ring closure (ring of 4))
→ C=N/C(Cl)=C\C(=C)C1(C)CC1: reaction energy -13.0 ± 0.8 kcal/mol, activation energy 68.7 ± 0.8 kcal/mol  ([1,3] hydrogen shift)
→ CC/N=C(/Cl)C#CC1(C)CC1: reaction energy -3.3 ± 0.8 kcal/mol, activation energy 72.7 ± 0.8 kcal/mol  ([1,5] shift of a group)
→ C=NC(Cl)C#CC.CC1=CC1: reaction energy 53.2 ± 0.8 kcal/mol, activation energy 79.8 ± 0.8 kcal/mol